Computed reactions, easiest found (electronic energies, gas phase; reactants and products apart; closed-shell steps only)

Reactant: C=N/N=C(/C)N.[C]1C=P[SiH2]O1
Product: C/C(N)=N/N1CC12C=P[SiH2]O2
Barrier: -4 ± 2 kcal/mol
Reaction energy: -58 ± 2 kcal/mol

Reactant: C=N/N=C(/C)N.[C]1C=P[SiH2]O1
Product: C=NN1[C@@](C)(N)[C@@]12C=P[SiH2]O2
Barrier: -4 ± 2 kcal/mol
Reaction energy: -43 ± 2 kcal/mol

Reactant: C=N/N=C(/C)N.[C]1C=P[SiH2]O1
Product: C=N/N=C(/C)NC1C=P[SiH2]O1
Barrier: 8 ± 2 kcal/mol
Reaction energy: -62 ± 2 kcal/mol

---

Reactant: CC(CCO)OS(C)(=O)=O
Product: C=CCCO.CS(=O)(=O)O
Barrier: 45 ± 1 kcal/mol
Reaction energy: 21 ± 1 kcal/mol

Reactant: CC(CCO)OS(C)(=O)=O
Product: C=S(=O)(O)OC(C)CCO
Barrier: 70 ± 1 kcal/mol
Reaction energy: 51 ± 1 kcal/mol

Reactant: CC(CCO)OS(C)(=O)=O
Product: C=CC(C)OS(C)(=O)=O.O
Barrier: 72 ± 1 kcal/mol
Reaction energy: 15 ± 1 kcal/mol

Reactant: CC(CCO)OS(C)(=O)=O
Product: C=O.CC(C)OS(C)(=O)=O
Barrier: 97 ± 1 kcal/mol
Reaction energy: 20 ± 1 kcal/mol

---

Reactant: C=N/C=C\S.CC1(S)CCS1
Product: C=N[C@@H](CS)S[C@@]1(C)CCS1
Barrier: 61 ± 1 kcal/mol
Reaction energy: -19 ± 1 kcal/mol

---

Reactant: N=C1C=CCC1(O)Cl
Product: NC1(Cl)C=CCC1=O
Barrier: 23 ± 1 kcal/mol
Reaction energy: -3 ± 1 kcal/mol

Reactant: N=C1C=CCC1(O)Cl
Product: Cl.N=C1C=CCC1=O
Barrier: 39 ± 1 kcal/mol
Reaction energy: 9 ± 1 kcal/mol

Reactant: N=C1C=CCC1(O)Cl
Product: Cl.N=C1C=CC=C1O
Barrier: 42 ± 1 kcal/mol
Reaction energy: 18 ± 1 kcal/mol

Reactant: N=C1C=CCC1(O)Cl
Product: C/C=C\C(=N)C(=O)Cl
Barrier: 91 ± 1 kcal/mol
Reaction energy: 7 ± 1 kcal/mol

Reactant: N=C1C=CCC1(O)Cl
Product: NC1=CC=CC1(O)Cl
Barrier: 92 ± 1 kcal/mol
Reaction energy: 7 ± 1 kcal/mol

Reactant: N=C1C=CCC1(O)Cl
Product: C=CCC(O)(Cl)C#N
Barrier: 104 ± 1 kcal/mol
Reaction energy: 13 ± 1 kcal/mol